Ring closure (ring of 4), calculated (gas phase, electronic energies; closed-shell steps only)

reaction energy in kcal/mol
O=C=C(C=O)N=O → O=CC1=NOC1=O: -7.0 ± 0.5
C/C=N/C(=S)OCC → CCOC1=NC(C)S1: 4.0 ± 0.6
C=C(C)C(=S)C(C)(C)Cl → CC1=C(C(C)(C)Cl)SC1: -3.1 ± 0.6
O=N/C(Br)=C1/CNOC1 → BrC1=NOC12CNOC2: -4.9 ± 0.6
C=C(Cl)/C(=C/O)NC → CNC1=C(Cl)CC1O: 7.7 ± 0.6
C=CC(=C)CC(C)[SiH3] → CC([SiH3])CC1=CCC1: 9.3 ± 0.6
C=C(NN)C(=C)C(C)O → CC(O)C1=C(NN)CC1: 6.8 ± 0.6
CC#CCC(=O)/C=C(/[O-])CC(F)(F)F → C/[C-]=C1/CC(=O)C1C(=O)CC(F)(F)F: 45.7 ± 1.0
C=N/C(CC)=N\C → CCC1=NCN1C: 6.3 ± 0.5
C=C(C)C(=O)CC(C)(F)C#N → CC1=C(CC(C)(F)C#N)OC1: 25.1 ± 0.8
CCC1=CC=C=CO1 → CCC12C=CC1=CO2: 32.1 ± 0.3
C=C1NC=CC1C(C)C → CC(C)[C@@H]1C2=[NH+][CH-][C@H]1C2: 87.0 ± 0.7